[R]COC(=O)OC with hydrazine: calculated barriers for 6 substituents R (electronic energies, gas phase; reactants and products apart; closed-shell steps only; lowest routes found; machine-learned potential, ±3 kJ/mol)

R = methyl: CCOC(=O)OC.NN → CCOC(=O)NN.CO

barrier, reaction energy (kJ/mol)
- methylsulfinyl  165  -18
- trifluoromethoxy  187  -14
- methyl  172  -16
- tert-butyl  176  -16
- aminomethyl  166  -16
- methoxy  188  -15